Computed reactions, easiest found (gas phase, electronic energies; reactants and products apart; closed-shell steps only; machine-learned potential)

CCC(=O)C(=O)C=O
* CCC(O)=C=O.[C-]#[O+], Ea = 49.1 ± 0.3 kcal/mol, ΔE 16.7 ± 0.3 kcal/mol  (loss of carbon monoxide)
* CCC(=O)[C]O.[C-]#[O+], Ea = 58.5 ± 0.3 kcal/mol, ΔE 47.4 ± 0.3 kcal/mol  (loss of carbon monoxide)
* C/C=C1\OC(O)C1=O, Ea = 59.0 ± 0.3 kcal/mol, ΔE 12.7 ± 0.3 kcal/mol
* C/C=C1/OC(O)C1=O, Ea = 60.3 ± 0.3 kcal/mol, ΔE 13.4 ± 0.3 kcal/mol
* C/C=C1/OC1(O)C=O, Ea = 64.9 ± 0.3 kcal/mol, ΔE 27.7 ± 0.3 kcal/mol
* C[C@H]1C(=O)[C@]1(O)C=O, Ea = 65.5 ± 2.0 kcal/mol, ΔE 25.9 ± 0.3 kcal/mol
* CC=C=O.O=C=CO, Ea = 65.5 ± 0.4 kcal/mol, ΔE 45.0 ± 0.3 kcal/mol
* [C-]#[O+].[CH]OC(=O)CC, Ea = 67.0 ± 0.3 kcal/mol, ΔE 52.1 ± 0.3 kcal/mol  (loss of carbon monoxide)
* C/C=C(\O)C(=O)C=O, Ea = 74.0 ± 0.3 kcal/mol, ΔE -2.0 ± 0.3 kcal/mol  ([1,3] hydrogen shift)


CS(=O)(=O)CC(N)=C=O
* C=C(N)C(=O)OS(C)=O, Ea = 35.5 ± 0.7 kcal/mol, ΔE -14.8 ± 0.6 kcal/mol  ([2,3] sigmatropic shift)
* C=S(=O)(O)CC(N)=C=O, Ea = 62.0 ± 0.6 kcal/mol, ΔE 45.6 ± 0.6 kcal/mol  ([1,3] hydrogen shift)
* CS1(=O)(O)CC(=C=O)N1, Ea = 63.8 ± 0.6 kcal/mol, ΔE 56.6 ± 0.6 kcal/mol
* CS1(=O)(O)CC(=N)C1=O, Ea = 78.5 ± 0.7 kcal/mol, ΔE 50.5 ± 0.6 kcal/mol


CC(=C=O)C(C)(C)C.O=CO
* CC(C(=O)OC=O)C(C)(C)C, Ea = 14.1 ± 0.4 kcal/mol, ΔE -25.0 ± 0.4 kcal/mol  (addition)
* CC(=C=O)C(C)(C)CC=O.O, Ea = 81.9 ± 0.5 kcal/mol, ΔE 11.1 ± 0.4 kcal/mol
* CC(C)(C)C(=C=O)C=O.CO, Ea = 101.5 ± 0.5 kcal/mol, ΔE 15.9 ± 0.4 kcal/mol


[NH2+]=C(O[B-](F)(F)F)C1CO1
* N[C@](F)(OB(F)F)[C@H]1CO1, Ea = 38.6 ± 0.7 kcal/mol, ΔE 28.2 ± 0.7 kcal/mol  ([1,3] shift of a group)
* N=C(OB(F)F)C(O)CF, Ea = 49.3 ± 0.7 kcal/mol, ΔE 16.7 ± 0.7 kcal/mol
* CC(=O)C(=[NH2+])O[B-](F)(F)F, Ea = 61.8 ± 2.2 kcal/mol, ΔE -25.3 ± 0.7 kcal/mol


CC(=C=O)C=O
* CC1=COC1=O, Ea = 19.3 ± 0.2 kcal/mol, ΔE 15.2 ± 0.2 kcal/mol  (ring closure (ring of 4))
* CC#CO.[C-]#[O+], Ea = 61.8 ± 0.3 kcal/mol, ΔE 37.0 ± 0.2 kcal/mol  (loss of carbon monoxide)
* C=C1C(=O)C1O, Ea = 62.5 ± 0.2 kcal/mol, ΔE 51.9 ± 0.2 kcal/mol
* O=CC1CC1=O, Ea = 76.1 ± 0.2 kcal/mol, ΔE 26.4 ± 0.2 kcal/mol
* C=C(C=O)C=O, Ea = 76.6 ± 0.3 kcal/mol, ΔE 6.9 ± 0.2 kcal/mol  ([1,3] hydrogen shift)
* COC=C=C=O, Ea = 81.2 ± 0.3 kcal/mol, ΔE 28.8 ± 0.2 kcal/mol  ([1,3] shift of a group)
* O=CC1=COC1, Ea = 85.1 ± 0.3 kcal/mol, ΔE 29.3 ± 0.2 kcal/mol


B.O=C=CCS
* BO/C=C/CS, Ea = 2.8 ± 0.4 kcal/mol, ΔE -58.9 ± 0.4 kcal/mol  (addition)
* BO/C=C\CS, Ea = 3.7 ± 0.4 kcal/mol, ΔE -59.5 ± 0.4 kcal/mol  (addition)
* [BH3-]OC1=[S+]CC1, Ea = 37.8 ± 0.5 kcal/mol, ΔE -35.4 ± 0.4 kcal/mol


C#CC(=O)C(=O)C(C)=O
* C#CC(=O)C(C)=O.[C-]#[O+], Ea = 57.8 ± 0.4 kcal/mol, ΔE -3.6 ± 0.4 kcal/mol  (loss of carbon monoxide)
* C#CC(=O)C1(O)OC1=C, Ea = 61.5 ± 0.4 kcal/mol, ΔE 29.3 ± 0.4 kcal/mol
* C#CC(=O)C(=O)C(=C)O, Ea = 70.4 ± 0.4 kcal/mol, ΔE 2.3 ± 0.4 kcal/mol  ([1,3] hydrogen shift)


CCC([SiH3])PC
* CC/C=P/C.[SiH4], Ea = 66.6 ± 0.4 kcal/mol, ΔE 28.6 ± 0.4 kcal/mol


C#CCC(C)=C=O.C=P
* C#C/C=C(\C)C(=O)PC, Ea = 19.1 ± 0.6 kcal/mol, ΔE -39.2 ± 0.6 kcal/mol  (addition)
* C#C/C=C(\C)C(=O)CP, Ea = 20.6 ± 0.6 kcal/mol, ΔE -38.6 ± 0.6 kcal/mol  (addition)
* CC(=C=O)C=C=CCP, Ea = 20.8 ± 0.6 kcal/mol, ΔE -31.1 ± 0.6 kcal/mol  (addition)
* C#CCC(=C)C(=O)PC, Ea = 21.1 ± 0.7 kcal/mol, ΔE -33.7 ± 0.6 kcal/mol  (addition)
* C#CCC(C)C(=O)P=C, Ea = 29.9 ± 0.6 kcal/mol, ΔE -31.1 ± 0.6 kcal/mol  (addition)
* C#CCC(C)(C=O)P=C, Ea = 35.6 ± 0.7 kcal/mol, ΔE -29.7 ± 0.6 kcal/mol  (addition)
* C=P/C=C\CC(C)=C=O, Ea = 50.6 ± 2.1 kcal/mol, ΔE -43.2 ± 0.6 kcal/mol  (addition)


CC#CC(C)=C=O.[SiH4]
* CC#CC(C)([SiH3])C=O, Ea = 23.9 ± 0.6 kcal/mol, ΔE -29.4 ± 0.6 kcal/mol  (addition)
* CC#C/C(C)=C/O[SiH3], Ea = 24.4 ± 0.6 kcal/mol, ΔE -45.8 ± 0.6 kcal/mol  (addition)
* CC#C/C(C)=C\O[SiH3], Ea = 27.5 ± 0.6 kcal/mol, ΔE -45.2 ± 0.6 kcal/mol  (addition)
* CC=C=C(C)C(=O)[SiH3], Ea = 39.8 ± 0.6 kcal/mol, ΔE -30.1 ± 0.6 kcal/mol  (addition)
* CC#C/C(C)=C(\O)[SiH3], Ea = 76.2 ± 0.6 kcal/mol, ΔE -26.6 ± 0.6 kcal/mol  (addition)


Br.CC(=C=O)CC#N
* CC(CC#N)C(=O)Br, Ea = 15.9 ± 0.6 kcal/mol, ΔE -31.9 ± 0.6 kcal/mol  (addition)
* CC(=C=O)CC(=N)Br, Ea = 30.9 ± 0.6 kcal/mol, ΔE -6.8 ± 0.6 kcal/mol  (addition)
* CC(Br)CC#N.[C-]#[O+], Ea = 32.5 ± 0.6 kcal/mol, ΔE -22.9 ± 0.6 kcal/mol
* C/C(CC#N)=C(/O)Br, Ea = 33.1 ± 0.6 kcal/mol, ΔE -13.8 ± 0.6 kcal/mol  (addition)
* CC1(C(=O)Br)CC1=N, Ea = 34.7 ± 0.6 kcal/mol, ΔE 5.7 ± 0.6 kcal/mol


C#CC(=O)C(=O)P(C)C
* C#CC(=O)C(=O)CPC, Ea = 62.5 ± 0.6 kcal/mol, ΔE 3.0 ± 0.6 kcal/mol
* C=C=C([O-])C(=O)[P+](=C)C, Ea = 63.9 ± 2.1 kcal/mol, ΔE 55.8 ± 2.1 kcal/mol  ([1,6] hydrogen shift)
* C#CC(=O)C1(C)OP1C, Ea = 66.8 ± 2.1 kcal/mol, ΔE 1.5 ± 0.6 kcal/mol